Calculated start, saddle point and product (gas phase, no zero-point energy; ±0.6 kcal/mol)

C[C@H](O)[C@]1(OP)CS1 → C[C@H](O)[C@H](C=S)OP

Reactant (Å):
C -1.69 -0.12 -1.13
C -0.62 -0.96 -0.47
O -1.17 -1.98 0.33
C 0.35 -0.10 0.32
O 0.97 0.80 -0.54
P 1.92 2.01 0.12
C 1.08 -0.67 1.47
S -0.25 0.50 1.95
H -2.28 0.39 -0.37
H -1.26 0.63 -1.79
H -2.35 -0.76 -1.71
H -0.03 -1.47 -1.23
H -1.63 -1.54 1.06
H 0.98 3.07 0.08
H 2.48 2.35 -1.13
H 2.08 -0.30 1.66
H 0.88 -1.70 1.72

Transition state (Å), 47.5 kcal/mol above it:
C -1.72 0.11 -1.06
C -0.70 -0.91 -0.58
O -1.26 -1.93 0.20
C 0.39 -0.17 0.16
O 1.40 0.20 -0.62
P 2.73 1.09 -0.04
C 0.31 0.13 1.55
S -1.09 0.04 2.55
H -2.16 0.63 -0.21
H -1.25 0.85 -1.72
H -2.50 -0.41 -1.61
H -0.22 -1.40 -1.43
H -1.60 -1.51 1.02
H 2.07 2.32 0.18
H 3.13 1.43 -1.35
H 1.18 0.67 1.94
H 0.75 -1.00 1.33

Product (Å), at 7.6 kcal/mol:
C -1.46 0.06 -1.04
C -0.45 -0.82 -0.33
O -1.04 -1.96 0.25
C 0.39 -0.05 0.72
O 1.23 0.90 0.06
P 2.64 0.30 -0.57
C -0.44 0.72 1.69
S -1.49 0.08 2.74
H -2.24 0.38 -0.35
H -0.97 0.94 -1.46
H -1.93 -0.51 -1.84
H 0.28 -1.21 -1.05
H -1.52 -1.69 1.04
H 3.37 1.50 -0.48
H 2.38 0.49 -1.95
H -0.30 1.80 1.65
H 0.99 -0.79 1.26

Bond lengths, start to saddle to product (Å; atoms in order): C4-S8 1.83, 2.82, 2.77; C7-H17 1.08, 1.24, 2.13; C4-H17 2.19, 1.48, 1.10


CC(C)(C)C(C)(N)C#N → C=C(C)C.CC(N)=C=N

Reactant (Å):
C 0.80 0.05 0.51
N 0.60 -0.55 1.83
C 1.95 -0.59 -0.18
N 2.86 -1.11 -0.69
C 1.16 1.52 0.72
C -0.47 -0.16 -0.37
C -0.80 -1.65 -0.45
C -0.24 0.37 -1.78
C -1.66 0.58 0.26
H 1.39 -0.33 2.42
H 0.56 -1.56 1.76
H 0.36 2.00 1.28
H 1.31 2.04 -0.22
H 2.08 1.59 1.30
H -1.64 -1.80 -1.13
H 0.05 -2.22 -0.84
H -1.09 -2.05 0.52
H 0.59 -0.13 -2.27
H -1.13 0.19 -2.39
H -0.05 1.44 -1.79
H -1.54 1.66 0.20
H -1.79 0.30 1.30
H -2.57 0.32 -0.29

Transition state (Å), 71.1 kcal/mol above it:
C 1.26 0.35 0.76
N 0.78 0.48 2.09
C 1.78 -0.82 0.31
N 1.90 -1.89 -0.21
C 1.62 1.65 0.12
C -0.93 -0.50 -0.58
C -0.60 -1.80 -1.01
C -0.89 0.62 -1.58
C -1.77 -0.29 0.63
H 1.36 1.10 2.65
H 0.70 -0.41 2.56
H 0.77 2.34 0.16
H 1.90 1.51 -0.92
H 2.45 2.13 0.64
H -0.49 -1.95 -2.07
H 0.67 -2.02 -0.67
H -1.07 -2.62 -0.47
H -0.07 0.49 -2.29
H -1.82 0.63 -2.14
H -0.79 1.59 -1.10
H -1.47 0.60 1.19
H -1.72 -1.14 1.31
H -2.81 -0.16 0.33

Product (Å), at 47.6 kcal/mol:
C 1.52 0.75 1.03
N 0.88 0.86 2.30
C 1.80 -0.41 0.48
N 2.13 -1.50 0.00
C 1.74 2.04 0.30
C -1.29 -0.90 -0.88
C -0.97 -2.14 -1.26
C -1.07 0.28 -1.77
C -1.92 -0.61 0.45
H 1.41 1.48 2.90
H 0.81 -0.03 2.76
H 0.79 2.57 0.17
H 2.19 1.87 -0.68
H 2.41 2.69 0.87
H -0.54 -2.34 -2.23
H 1.37 -1.94 -0.51
H -1.16 -2.99 -0.62
H -0.57 0.00 -2.70
H -2.02 0.76 -2.02
H -0.46 1.03 -1.26
H -1.32 0.10 1.02
H -2.05 -1.52 1.04
H -2.91 -0.15 0.31

Bond lengths, start to saddle to product (Å; atoms in order): C1-C6 1.56, 2.71, 3.78; C7-H16 1.09, 1.34, 2.46; N4-H16 3.03, 1.32, 1.02


N#CC(N)CO → C=O.N=C=CN (loss of formaldehyde)

Reactant (Å):
C -0.25 0.43 0.19
N -1.49 -0.03 0.80
C 0.92 0.39 1.10
N 1.84 0.29 1.80
C 0.06 -0.44 -1.03
O 1.24 -0.04 -1.68
H -0.37 1.46 -0.14
H -1.37 -0.95 1.20
H -1.78 0.59 1.54
H 0.10 -1.49 -0.73
H -0.75 -0.32 -1.74
H 1.99 -0.23 -1.11

Transition state (Å), 54.5 kcal/mol above it:
C -0.51 0.53 0.48
N -1.49 -0.42 0.87
C 0.78 0.55 0.95
N 1.97 0.39 0.91
C 0.32 -0.33 -1.35
O 1.58 -0.41 -1.37
H -0.90 1.48 0.15
H -1.09 -1.25 1.28
H -2.17 -0.03 1.50
H -0.28 -1.21 -1.13
H -0.17 0.45 -1.95
H 2.10 -0.07 -0.15

Product (Å), at 43.9 kcal/mol:
C -0.60 0.72 0.80
N -1.55 -0.32 1.03
C 0.71 0.56 0.88
N 1.92 0.40 0.99
C 0.40 -0.55 -1.80
O 1.61 -0.64 -1.81
H -0.99 1.67 0.47
H -1.11 -1.14 1.43
H -2.26 -0.02 1.68
H -0.23 -1.30 -1.31
H -0.12 0.27 -2.31
H 2.35 0.03 0.14

Bond lengths, start to saddle to product (Å; atoms in order): C1-C5 1.53, 2.19, 3.07; O6-H12 0.96, 1.37, 2.20; N4-H12 2.96, 1.16, 1.03